[4+2] cycloaddition, calculated (electronic energies, gas phase; relative to separate molecules; machine-learned potential, ±0.8 kcal/mol)

reaction energy, barrier in kcal/mol
C/N=C(/C)C=S.C=C/C=C(/O)F | C/N=C(/C)[C@@H]1CC=C[C@](O)(F)S1 | -40.7 | 9.2
CC1C(N)=C1Cl.NC=C=C=C=S | C[C@@H]1[C@]2(Cl)SC#C/C(=C/N)[C@]12N | -41.9 | 14.0
COn1cnc(Br)c1.FC1(F)C=CC1 | CON1[C@@H]2C(Br)=N[C@H]1[C@H]1[C@@H]2CC1(F)F | -25.8 | 20.9
C#CC(=C)O.C=C1CCP1 | OC1=C=CCC2(CCP2)C1 | -22.1 | 28.2
C#CC(=C)C#N.N#CC(=O)CS | N#CC1=C=CN=C(C(=O)CS)C1 | -5.8 | 29.3
C#CC(=C)C#N.N#CC(=O)CS | C=C(C#N)C1=CN=C=C(CS)O1 | +10.6 | 47.6